Calculated reactions (gas phase, electronic energies; relative to separate molecules)

**NCCBr.O=[O+][O-]**
  OOONCCBr   barrier 0.94 ± 0.09 eV

**BC.OCCBr**
  BC(Br)CO.C   barrier 1.29 ± 0.02 eV
  CBBr.CCO   barrier 1.96 ± 0.02 eV